Calculated reaction energies (electronic energies, gas phase; reactants and products apart)

# CN=C=C(F)Cl.N=C/C=C/CO
  C/N=C1\NC=C[C@@H](CO)[C@]1(F)Cl   reaction energy -2.91 ± 0.04 eV
  C[N-]C(/[NH+]=C\C=C\CO)=C(/F)Cl   reaction energy 0.20 ± 0.14 eV

* * *

# C[C@@H]1NO[C@H]1S
  CC(C=S)NO   reaction energy -0.36 ± 0.02 eV
  CC=N.O=CS   reaction energy -1.59 ± 0.02 eV
  CC1=CON1.S   reaction energy 1.01 ± 0.02 eV